Loss of hydrogen chloride, calculated (gas phase, no zero-point energy; products apart, ions in contact; closed-shell steps only)

(reaction energy; eV)
COC(/C=C/Br)CCl>>C=C(/C=C/Br)OC.Cl  0.40 ± 0.02
NCC(Cl)(Cl)CO>>Cl.N/C=C(/Cl)CO  0.71 ± 0.02
C/N=C(\Cl)OCOC>>C/N=C1\COCO1.Cl  0.10 ± 0.02
COC(Cl)(C#N)CPC>>CO/C(C#N)=C\PC.Cl  0.59 ± 0.03
CC(CCCl)OC(=O)CC#N>>C=CC(C)OC(=O)CC#N.Cl  0.94 ± 0.03
CP[C@@H](Cl)N(C)[C@@H](C)O>>C/P=C\N(C)C(C)O.Cl  0.82 ± 0.03
[OH2+]CCl>>C=[OH+].Cl  0.19 ± 0.01
C=C[C@@H](Cl)C[C@@](C)(N)SC>>C=C/C=C/C(C)(N)SC.Cl  0.70 ± 0.03
NCC(Cl)NN>>Cl.NC/C=N/N  0.60 ± 0.02
CC(N)(Cl)O/C=C\CF>>CC(=N)O/C=C\CF.Cl  0.34 ± 0.03